Calculated reactions (gas phase, electronic energies)

# O=C(O)CCC=S
→ O=C1CCC(S)O1: Ea = 41.3 ± 0.5 kcal/mol
→ C=CSOC(=C)O: Ea = 56.0 ± 0.5 kcal/mol
→ O=C(O)C/C=C/S: Ea = 59.8 ± 0.5 kcal/mol
→ O=C1CCCSO1: Ea = 76.8 ± 0.5 kcal/mol
→ CCC=S.O=C=O: Ea = 79.4 ± 0.5 kcal/mol
→ O.O=C=CCC=S: Ea = 83.3 ± 0.5 kcal/mol


# C#CC(=S)COc1ccccc1
→ SC1=C=Cc2ccccc2OC1: Ea = 47.7 ± 0.9 kcal/mol
→ C#C/C(S)=C/Oc1ccccc1: Ea = 53.3 ± 0.8 kcal/mol
→ C1=C[C@]23C=CC=C[C@@H]2SC=1CO3: Ea = 54.9 ± 0.9 kcal/mol
→ C=C1C(=S)C1Oc1ccccc1: Ea = 69.0 ± 2.2 kcal/mol
→ C#C[C@]12COC3=C[C@H]1C=C[C@@H]3S2: Ea = 75.5 ± 0.8 kcal/mol
→ S=C1COC2=C[C@H]3C=C[C@@H]2C=C13: Ea = 86.0 ± 0.9 kcal/mol